Addition: 6 computed examples (electronic energies, gas phase; relative to separate molecules; from a machine-learned potential, ±0.7 kcal/mol)

(barrier, reaction energy; kcal/mol)
Cc1ccc(C2=CCC2)cc1.[SiH4]>>CC1=CC([SiH3])C(=C2CCC2)C=C1  40.2  -1.9
COC1=CCC1.c1cc[nH]c1>>COC1(C2C=CN=C2)CCC1  43.4  -6.8
C#N.OCCC1=CCC1>>C=NC1(CCO)C=CC1  46.0  0.8
NC1=CCC1.c1ccoc1>>N[C@]1([C@H]2C=COC2)C=CC1  49.7  -1.9
COC1=CCC1.CS>>CO[C@H]1CC[C@@H]1SC  51.6  -23.1
CC1=CCC1.c1ccncc1>>C[C@]1([C@@H]2CC=CC=N2)C=CC1  52.4  8.9